Computed activation energies (electronic energies, gas phase; closed-shell steps only; ±0.5 kcal/mol)

reaction, barrier (kcal/mol)
OC/N=C(/F)Br -> C=O.N=C(F)Br | 55.2